Lowest calculated barriers found (gas phase, no zero-point energy; products apart; ±0.6 kcal/mol)

From CC[C@H](F)[C@](O)(Br)CC
1. Br.CCC(=O)C(F)CC; ΔE = 10.8 kcal/mol   barrier 36.6 kcal/mol  (loss of hydrogen bromide)
2. Br.CC/C(O)=C(\F)CC; ΔE = 24.5 kcal/mol   barrier 41.9 kcal/mol  (loss of hydrogen bromide)
3. C/C=C\C(O)(Br)CC.F; ΔE = 17.1 kcal/mol   barrier 63.1 kcal/mol  (loss of hydrogen fluoride)
4. CC[C@H](F)[C@](C)(O)CBr; ΔE = 2.7 kcal/mol   barrier 69.7 kcal/mol
5. C/C=C(\Br)C(F)CC.O; ΔE = 17.1 kcal/mol   barrier 79.3 kcal/mol  (loss of water)
6. C/C=C(/Br)C(F)CC.O; ΔE = 19.9 kcal/mol   barrier 81.3 kcal/mol  (loss of water)
7. CC/C(F)=C(/Br)CC.O; ΔE = 18.8 kcal/mol   barrier 84.8 kcal/mol  (loss of water)
8. CCC(=O)Br.CCCF; ΔE = 10.0 kcal/mol   barrier 91.5 kcal/mol

---

From C=C(N)[C@H]1SCN[C@H]1O
1. C/C(N)=C\SCNC=O; ΔE = -6.9 kcal/mol   barrier 33.5 kcal/mol
2. C/C(N)=C\SC/N=C/O; ΔE = 4.7 kcal/mol   barrier 41.0 kcal/mol
3. C=C(N)C(C=O)SCN; ΔE = 10.3 kcal/mol   barrier 47.2 kcal/mol
4. C=C(N)C1C=NCS1.O; ΔE = 10.7 kcal/mol   barrier 54.2 kcal/mol  (loss of water)